Calculated reactions (gas phase, no zero-point energy; ±0.5 kcal/mol)

reaction, barrier (kcal/mol)
C[C@]12NCC[C@H]1O2 >> CC1NCCC1=O  30.7
C[C@]12NCC[C@H]1O2 >> C=C1NCCC1O  37.3
C[C@]12NCC[C@H]1O2 >> CC1=C(O)CCN1  53.3
C[C@]12NCC[C@H]1O2 >> CC1=NCCC1O  55.7
C[C@]12NCC[C@H]1O2 >> CC1(O)C=CCN1  63.2
C[C@]12NCC[C@H]1O2 >> CC(=O)C1CCN1  65.1
C[C@]12NCC[C@H]1O2 >> CC1=NCCCO1  91.5